Partners for [SiH3]/C=C/CCl: lowest calculated barriers found (gas phase, electronic energies; relative to separate molecules; closed-shell steps only; ±3 kJ/mol)

| partner | products | barrier (kJ/mol) | reaction energy (kJ/mol) |
|---|---|---|---|
| methylborane | B[C@H]([SiH3])[C@H](C)CCl | 61 | -110 |
| vinyl alcohol | O=CCC(C[SiH3])CCl | 106 | -135 |
| 1-methoxybutadiene | CO[C@H]1C=CC[C@H]([SiH3])[C@H]1CCl | 107 | -166 |
| N,N-dimethylvinylamine | C[C@H]([C@@H]([SiH3])/C=C/Cl)N(C)C | 133 | -73 |
| methyl vinyl ether | CO[C@H](C)[C@@H]([SiH3])/C=C/Cl | 152 | -85 |
| methyl hydroperoxide | COOC(C[SiH3])CCl | 172 | -89 |